Calculated relative energies of isomers, kcal/mol (electronic energies, gas phase; best shapes found; machine-learned potential)

C/C=C/C1=CC=C(Cl)C1N  0.0
C[C@H]1C=C2CC=C(Cl)[C@H]2N1  0.2 ± 0.7
C/C=C\C1=CC=C(Cl)C1N  2.7 ± 0.7
CC=C=C1CC=C(Cl)C1N  17.8 ± 0.7
CC=C=CC/C=C(/Cl)C=N  30.7 ± 0.7
CC=C=C1CC1/C(Cl)=C\N  47.2 ± 0.7

O=CCCN=O  0.0
O=N/C=C\CO  11.1 ± 0.4
C=CCON=O  17.2 ± 0.4
O=NOC1CC1  23.4 ± 0.4

NC1=C(Cl)C(Br)C(=O)C=C1  0.0
N=C1CC=C(O)C(Br)=C1Cl  12.1 ± 0.7
N[C@]12C[C@H]1C(=O)C(Br)=C2Cl  16.8 ± 0.7
[NH2+]=C1CC=C([O-])C(Br)=C1Cl  35.0 ± 2.1
N=C1CC1C(=O)/C(Br)=C/Cl  47.6 ± 0.7

ClC1C=C=C(Br)CC1  0.0
Cl[C@H]1C2=C(Br)CC[C@H]21  7.8 ± 0.6
Cl[C@H]1CCC2=C(Br)[C@H]21  9.6 ± 0.6